Computed reactions, easiest found (gas phase, no zero-point energy; products apart; machine-learned potential)

Reactions of CC1=[B-](C#[O+])CC1

| product | barrier (kcal/mol) | reaction energy (kcal/mol) | kind |
|---|---|---|---|
| CC1=BC(=O)CC1 | 26 ± 1 | +18 ± 1 | [1,2] shift of a group |
| C=C1CCB1C=O | 57 ± 1 | +10 ± 1 | [1,4] hydrogen shift |
| C=C.CC#[B-]C#[O+] | 69 ± 2 | +39 ± 1 | retro-[2+2] cycloaddition |

---

Reactions of CC[C@@]1(F)CC[C@@]1(O)F

| product | barrier (kcal/mol) | reaction energy (kcal/mol) | kind |
|---|---|---|---|
| CCC1(F)CCC1=O.F | 48 ± 1 | +13 ± 1 | loss of hydrogen fluoride |
| CCC(F)(CC)C(=O)F | 77 ± 1 | -16 ± 1 |  |

---

Reactions of C=COC(C=C)(CC)C(=C)N

| product | barrier (kcal/mol) | reaction energy (kcal/mol) | kind |
|---|---|---|---|
| C=C(N)/C(=C\CCC=O)CC | 29 ± 1 | -18 ± 1 | [3,3] sigmatropic shift |
| C=C(N)/C(=C\C)CC.C=C=O | 44 ± 1 | +3 ± 1 | loss of ketene |